Lowest calculated barriers found (gas phase, electronic energies; products apart; closed-shell steps only)

{"reactant": "OCc1cncs1", "reactions_ev": [{"product": "C1=NCC2(CO2)S1", "reaction_energy": 1.23, "barrier": 3.35, "error": 0.02}, {"product": "O[C@@]12C[C@@H]1N=CS2", "reaction_energy": 1.0, "barrier": 3.67, "error": 0.09}, {"product": "C=O.c1cscn1", "reaction_energy": 0.84, "barrier": 3.73, "error": 0.09, "type": "loss of formaldehyde"}, {"product": "O/C=C1/C=NCS1", "reaction_energy": 0.47, "barrier": 3.89, "error": 0.02, "type": "[1,5] hydrogen shift"}, {"product": "C1=NCSC12CO2", "reaction_energy": 1.37, "barrier": 3.92, "error": 0.02}, {"product": "O/C=C1\\C=NCS1", "reaction_energy": 0.65, "barrier": 3.95, "error": 0.02, "type": "[1,5] hydrogen shift"}, {"product": "C=C1C=NC(O)S1", "reaction_energy": 0.55, "barrier": 4.06, "error": 0.03, "type": "[1,5] shift of a group"}, {"product": "O=Cc1cncs1.[H][H]", "reaction_energy": 0.95, "barrier": 4.07, "error": 0.02, "type": "loss of hydrogen"}]}


{"reactant": "CCCC1(C)CNO1", "reactions_ev": [{"product": "C=N.CCCC(C)=O", "reaction_energy": -1.41, "barrier": 1.67, "error": 0.09, "type": "retro-[2+2] cycloaddition"}, {"product": "C=C(CCC)CNO", "reaction_energy": -0.24, "barrier": 2.61, "error": 0.02}, {"product": "CC/C=C(/C)CNO", "reaction_energy": -0.29, "barrier": 2.67, "error": 0.02}, {"product": "CCCC1(C)[CH-]N[OH+]1", "reaction_energy": 3.87, "barrier": 3.91, "error": 0.02, "type": "hydrogen shift"}]}